Isomers by computed energy, kJ/mol (gas phase, no zero-point energy; best shapes found; ±2 kJ/mol)

O=C/C=C\C(O)C1CCC1 < O/C=C\C=C(\O)C1CCC1 < O/C=C\[C@H]1O[C@@H]1C1CCC1 < O/C=C\[C@H]1[C@H](O)C12CCC2 < OC=C=CC(O)C1CCC1
0, 4, 60, 78, 96

---

O=NOC(O)/C=C/C(=O)CO < O=C(/C=C/C(O)[N+](=O)[O-])CO < O=NOC(/C=C/O)C(=O)CO
0, 6, 25

---

COC(=O)C(O)/C=C/C(=O)[SiH3] < COC(=O)[C@H]1[C@H](O)[C@H]1C(=O)[SiH3] < COC(=O)[C@H]1O[C@@H]1/C=C(\O)[SiH3] < COC(=O)[C@H](O)C[C@H]1[SiH2]C1=O
0, 40, 63, 88

---

O/C=C\C=C(/O)CCl < O=C(/C=C\CO)CCl < O/C=C/C=C(\O)CCl
0, 1, 18